Calculated relative energies of isomers, kJ/mol (gas phase, electronic energies; best shapes found; from a machine-learned potential, ±1.3 kJ/mol)

O=C(O)C1OC1=O  0
O=C1CC(=O)OO1  111
O=c1cc(O)oo1  155
O=C=CC(=O)OO  196
O=C(O)C=C1OO1  262